Calculated relative energies of isomers, kcal/mol (gas phase, electronic energies; best shapes found; ±0.4 kcal/mol)

| isomer | energy |
|---|---|
| CC(=O)CS/C(Cl)=C/O | 0.0 |
| C=C(CO)S/C(Cl)=C/O | 16.1 |
| CC1(S/C(Cl)=C/O)CO1 | 24.8 |

| isomer | energy |
|---|---|
| OC1=CCCS1 | 0.0 |
| O=C=CCCS | 10.9 |
| OC#CCCS | 40.0 |
| O[C]C1CCS1 | 55.9 |
| O[C]/C=C\CS | 62.9 |
| OC1[C-]2CC[S+]21 | 67.5 |